Calculated reactions, lowest barriers found (electronic energies, gas phase; reactants and products apart; from a machine-learned potential, ±2 kJ/mol)

Start: CB1CC12CC2
* C=C1CCB1C, Ea = 45 kJ/mol, ΔE = -92 kJ/mol
* C=BCC1CC1, Ea = 211 kJ/mol, ΔE = 12 kJ/mol
* C=BC1(C)CC1, Ea = 212 kJ/mol, ΔE = -11 kJ/mol

Start: N[C@]1(F)CO[C@@H]1Br
* F.N=C1COC1Br, Ea = 209 kJ/mol, ΔE = 69 kJ/mol  (loss of hydrogen fluoride)
* F.NC1=COC1Br, Ea = 238 kJ/mol, ΔE = 105 kJ/mol  (loss of hydrogen fluoride)
* C=C(N)F.O=CBr, Ea = 266 kJ/mol, ΔE = 8 kJ/mol  (retro-[2+2] cycloaddition)
* NC(F)(C=O)CBr, Ea = 274 kJ/mol, ΔE = -70 kJ/mol

Start: C=C(CC)C(C#CN)NC
* CC[C@]1(C)C(=C=N)[C@H]1NC, Ea = 204 kJ/mol, ΔE = 3 kJ/mol
* C=C(CC)/C(=C\[C]N)NC, Ea = 264 kJ/mol, ΔE = 2 kJ/mol  ([1,2] hydrogen shift)
* C=C(CC)C(C=C=N)NC, Ea = 313 kJ/mol, ΔE = -52 kJ/mol

Start: C1=NCCC1.O=C1C=CN1S
* O=C1C[C@H]([C@@H]2CCC=N2)N1S, Ea = 101 kJ/mol, ΔE = -189 kJ/mol  (addition)